Calculated barriers (electronic energies, gas phase; relative to separate molecules; closed-shell steps only; from a machine-learned potential)

reactant: C/C=[C:1](/C=[CH:2]\Cl)[N:3]=[NH:4]
product: CC=[C:1]=C[CH2:2]Cl.[N:3]#[N:4]
bonds: broken C1-N3, N4-H5; formed C2-H5
barrier: 87 ± 2 kJ/mol

reactant: Cl/C=C\C(=C\[CH3:1])N=[NH:2]
product: Cl/C=C\C(C=[CH2:1])=N\[NH2:2]
bonds: broken C1-H3; formed N2-H3
barrier: 160 ± 2 kJ/mol

reactant: C[N:1]([NH2:2])[CH2:3]/C=C(\O)CCC=O
product: C/[N:1]=[CH:3]/C=C(\O)CCC=O.[NH3:2]
bonds: broken N1-N2, C3-H4; formed N2-H4
barrier: 302 ± 3 kJ/mol

reactant: CN(N)C/C=[C:1](\[OH:2])[CH2:3]CC=O
product: CN(N)CC=[C:1]=[O:2].O=CC[CH3:3]
bonds: broken C1-C3, O2-H4; formed C3-H4
barrier: 419 ± 3 kJ/mol

reactant: C/N=[CH:2]/C=[CH2:1].C=C(O)[C:3]#[N:4]
product: C=C(O)/[CH:3]=[N:4]/[CH2:1]C=[C:2]=NC
bonds: broken C2-H5; formed C1-N4, H5-C3
barrier: 226 ± 3 kJ/mol

reactant: C/[N:2]=C/C=[CH2:1].O[C:3]([C:4]#[N:5])=[CH2:6]
product: C[N:2]1C=C[CH2:1][C:4]2=[N:5][CH2:6][C:3]12O
bonds: formed C1-C4, N2-C3, N5-C6
barrier: 242 ± 9 kJ/mol

reactant: C=C(F)C[NH:3]N.C=C1[C@@H]2[C@H]1[CH:1]=[CH:2]2
product: C=C(F)C[N:3](N)[C@H:2]1[C@@H]2C(=C)[C@@H]2[CH2:1]1
bonds: broken N3-H4; formed C1-H4, C2-N3
barrier: 177 ± 4 kJ/mol

reactant: CCC1=N[C:1](C)(CC)[CH2:2]1
product: CCC(/N=[C:1](/C)CC)=[CH2:2]
bonds: broken C1-C2
barrier: 158 ± 3 kJ/mol

reactant: CC[C:1]1=N[C:2](C)([CH2:3][CH3:4])C1
product: CC[CH:1]1C[C:2](C)=N1.[CH2:3]=[CH2:4]
bonds: broken C2-C3, C4-H5; formed C1-H5
barrier: 261 ± 3 kJ/mol

reactant: CC[C:1]1=[N:2][C:3](C)(CC)[CH2:4]1
product: CC[C:1]#[N:2].CC[C:3](C)=[CH2:4]
bonds: broken C1-C4, N2-C3
barrier: 292 ± 3 kJ/mol

reactant: CCC1=[N:1][C:2](C)([CH2:3]C)C1
product: CCC(C/[C:2](C)=[CH:3]\C)=[NH:1]
bonds: broken N1-C2, C3-H4; formed N1-H4
barrier: 303 ± 3 kJ/mol

reactant: CCC1(C)N=[C:2]([CH2:1]C)[CH2:3]1
product: CCC(C)(N=[C:2]=[CH:1]C)[CH3:3]
bonds: broken C1-H4, C2-C3; formed C3-H4
barrier: 407 ± 3 kJ/mol

reactant: CCOC(Br)[OH:3].O1SN2ON1[C:2]2=[O:1]
product: CCO[C@@H](Br)[O:3][C@:2]1([OH:1])N2OSN1O2
bonds: broken O3-H4; formed O1-H4, C2-O3
barrier: 139 ± 4 kJ/mol